Computed activation energies (electronic energies, gas phase; relative to the pair in contact; machine-learned potential, ±2 kJ/mol)

Reactant: C=C(C)/C=[NH+]/C.C=N
Product: C=[NH+]C(CN)C(=C)C
Barrier: 150 kJ/mol